Loss of propene, calculated (gas phase, no zero-point energy; products apart; closed-shell steps only)

(reaction energy, barrier; kcal/mol)
C=CCC(C)(O)C(=C)C>>C=C(C)C(C)=O.C=CC  9 ± 1  44 ± 1
C=CCC(N)(N)O>>C=CC.N=C(N)O  8 ± 1  53 ± 1
CC(N)CPO>>C=CC.NPO  8 ± 1  54 ± 1
CCCN/C=C/N>>C=CC.N=CCN  16 ± 1  58 ± 1
C=CC[C@H]1NC(=O)[C@@H]1N(C)C>>C=CC.CN(C)C1C=NC1=O  36 ± 1  61 ± 1
C=CCC(C)(O)C(=C)C>>C=C(C)C(=C)O.C=CC  20 ± 1  61 ± 1
CCCN(CN=O)/C(Cl)=N/C>>C=CC.CN/C(Cl)=N\CN=O  27 ± 1  61 ± 1
C=CC[C@H]1NC(=O)[C@@H]1CF>>C=CC.O=C1NC=C1CF  47 ± 1  62 ± 1
C=CCC(N)N>>C=CC.N=CN  9 ± 1  67 ± 1
C=CCC(N)(N)O>>C=CC.NC(N)=O  -7 ± 1  68 ± 1
C=C(N)C(F)O/C=C\C>>C=C(N)C(=O)F.C=CC  -6 ± 1  76 ± 2
C=CC[C@H]1NC(=O)[C@@H]1C(F)(F)F>>C=CC.O=C1N=CC1C(F)(F)F  39 ± 1  106 ± 1